Loss of hydrogen fluoride: 6 computed examples (gas phase, no zero-point energy; products apart, ions in contact; closed-shell steps only)

barrier, reaction energy in kcal/mol
CCC1=C(CC)C(C)(F)CO1 → CCc1occ(C)c1CC.F: 44.0 ± 0.8, 0.0 ± 0.8
[O-]OCCF → C=CO[O-].F: 57.5 ± 0.4, -8.1 ± 0.4
CC[C@@]1(C)CC[C@H](O)N1F → CCC1(C)CCC(O)=N1.F: 51.6 ± 0.7, -48.0 ± 0.7
O=C1N[C@@]2(F)C[C@H]2S1 → F.O=C1N=C2CC2S1: 70.4 ± 0.6, 45.0 ± 0.6
CC1NC(F)=NC1=O → CC1N=C=NC1=O.F: 84.1 ± 0.6, 72.1 ± 0.6
O=C(O)[C@@H]1C[C@]1(F)S → F.O=C(O)C1CC1=S: 53.1 ± 0.6, 18.2 ± 0.6